Isomers by computed energy, kcal/mol (gas phase, no zero-point energy; best shapes found; from a machine-learned potential, ±0.6 kcal/mol)

C=C/C(N)=C(\C)CC=O  0.0
C=CC(=N)C(C)CC=O  0.2
C=C(CC=O)/C(N)=C\C  2.2
C=CC(=N)/C(C)=C\CO  10.0
C=CC(=N)[C@@]1(C)C[C@H]1O  14.7
C=[C-]/C([NH3+])=C(\C)CC=O  69.5

---

FCCCN=C=S  0.0
FSC1=NCCC1  14.3
FC12CCCN1S2  20.9
C=N/C(=C\C)SF  33.6
C=C(/N=C\C)SF  33.6
C=CC(N=C)SF  40.9

---

NSC(N)=C=CC=O  0.0
N=C(C=C=CO)SN  1.2
NSC(N)C#CC=O  10.2
NSC(N)=C=C=CO  16.8
NSC(=[NH2+])C=C=C[O-]  20.2

---

CC(=O)C(=N)CCN  0.0
CC(=O)C1(NN)CC1  31.1
C=C(O)C1(NN)CC1  44.5

---

CC[NH+]=C(C)C  0.0
C=[NH+]C(C)(C)C  12.9
C[NH+]1CC1(C)C  21.2

---

C=CCC(C#[O+])C(C)(C)C  0.0
CC(C)(C)CC/C=C\C#[O+]  0.9
[CH2+][C@@H]1C[C@H]1C(=O)C(C)(C)C  24.6